Computed reactions, easiest found (electronic energies, gas phase; products apart; from a machine-learned potential)

Reactions of N#COC(Cl)=C=NC=C=O
* [C-]#[N+]/C(=N\C=C=O)C(=O)Cl, barrier 32.5 ± 0.7 kcal/mol, energy change -38.0 ± 0.7 kcal/mol  ([2,3] sigmatropic shift)
* N#C/C(=N\C=C=O)C(=O)Cl, barrier 34.8 ± 2.1 kcal/mol, energy change -57.9 ± 0.7 kcal/mol  ([1,3] shift of a group)
* O=C=CN(C#CCl)N=C=O, barrier 35.9 ± 0.8 kcal/mol, energy change 18.8 ± 0.7 kcal/mol  ([3,3] sigmatropic shift)
* N#COC#C/N=C/C(=O)Cl, barrier 63.8 ± 0.8 kcal/mol, energy change 4.9 ± 0.7 kcal/mol  ([1,5] shift of a group)
* Cl.N#COC#CN=C=C=O, barrier 67.6 ± 0.8 kcal/mol, energy change 58.5 ± 0.7 kcal/mol  (loss of hydrogen chloride)